Calculated relative energies of isomers, kJ/mol (gas phase, electronic energies; best shapes found; ±3 kJ/mol)

isomer,energy
C=C(CCC)SC,0
CCC/C=C/SC,6
CC[C@@H]1C[C@H]1SC,34
[CH2-]/[S+]=C/C(C)CC,153

---

isomer,energy
C[C@@H]1CN[C@@H](O)N(C)C1,0
CC1CN(C)CN1CO,59
CC1CN(C)CN(O)C1,157
CC(C)CN(C)CN=O,250
C[C-]1CN(O)C[NH+](C)C1,465

---

isomer,energy
C[C@@H]1N[Si@H](F)[C@H]1C,0
CC(=N)C(C)[SiH2]F,67
CCC(C)/N=[SiH]\F,125

---

isomer,energy
CN1CCSC1,0
C=CN(C)CS,54
C[N+]1(C[S-])CC1,194
C[NH+]1C[CH-]SC1,277

---

isomer,energy
C=C(/C=C(C)/C=N\O)CO,0
CC1(/C=N\O)C=C(CO)C1,33
CC(=C\N=O)/C=C(\C)CO,37
C=C(CO)C/C(C)=C/N=O,47
CC1(/C=[NH+]\[O-])C=C(CO)C1,71
CC1([C]NO)C=C(CO)C1,204

---

isomer,energy
C/C(CN)=C1/OCN(C)C1=N,0
C=C(CN)C1=C(N)N(C)CO1,44
C=C(CN)C1=C([NH-])[NH+](C)CO1,194
C=[O+][C-](C(=C)CN)/C(N)=N/C,232
CN1[CH-][O+]=C2[C@](C)(CN)[C@]21N,278